Computed reactions, easiest found (electronic energies, gas phase; ±4 kJ/mol)

Reactant: OCC/C=C\[CH+]c1ccc(Cl)cc1
Product: Clc1ccc(C2C=CCC[OH+]2)cc1
Barrier: 29 kJ/mol
Reaction energy: 15 kJ/mol